Computed barriers and reaction energies (gas phase, electronic energies; closed-shell steps only; machine-learned potential, ±3 kJ/mol)

reactant: N=C1SC[O:1][C:2]1(N=O)[NH2:3]
product: N=C(SC[OH:1])[C:2](N=O)=[NH:3]
bonds: broken O1–C2, N3–H4; formed O1–H4
barrier: 282 kJ/mol
reaction energy: 75 kJ/mol

reactant: NC1(N=O)OC[S:3][C:2]1=[NH:1]
product: NC(N=O)(OC[SH:3])[C:2]#[N:1]
bonds: broken N1–H4, C2–S3; formed S3–H4
barrier: 309 kJ/mol
reaction energy: 53 kJ/mol